Easiest reactions found, calculated (gas phase, electronic energies; relative to separate molecules; products in contact; closed-shell steps only; from a machine-learned potential, ±0.8 kcal/mol)

reaction, reaction energy, barrier (kcal/mol)
COC([O-])(F)OC[Si](C)(C)C >> CF.C[Si](C)(C)COC(=O)[O-]  -16.8  56.4
COC([O-])(F)OC[Si](C)(C)C >> C.COC([O-])(F)OC=[Si](C)C  45.0  103.2
C#C/C=N\C.CCC1CN1O >> CCC1CN1O/C=C/C=N\C  -34.5  48.6